Computed reactions and their energies (gas phase, electronic energies; from a machine-learned potential, ±0.5 kcal/mol)

Start: N=CC(=O)CC=S
- C=CSNC=C=O: ΔE = +25 kcal/mol  ([3,3] sigmatropic shift)
- N=CC(=O)/C=C/S: ΔE = -4 kcal/mol  ([1,3] hydrogen shift)
- N=CC(=O)C1CS1: ΔE = -3 kcal/mol
- N=C/C(O)=C\C=S: ΔE = -5 kcal/mol  ([1,3] hydrogen shift)
- N=C/C(O)=C/C=S: ΔE = -5 kcal/mol  ([1,3] hydrogen shift)
- N=CC1C=CSO1: ΔE = +14 kcal/mol
- C1=C2CC(O2)SN1: ΔE = +61 kcal/mol
- C=NC(=O)CC=S: ΔE = 0 kcal/mol